Calculated reaction energies (gas phase, electronic energies; machine-learned potential, ±0.03 eV)

{
  "reactant": "NN1CBC1(O)N=O",
  "reactions_ev": [
    {
      "product": "NN1C[BH-]1C(O)=[N+]=O",
      "reaction_energy": -0.34,
      "type": "[1,2] shift of a group"
    }
  ]
}